Calculated reactions, lowest barriers found (electronic energies, gas phase; reactants and products apart; closed-shell steps only)

**C=C1N(C)C1(O)OC**
  C=C(NC)C(=O)OC   ΔE = -52.2 ± 0.6 kcal/mol, activation energy 14.7 ± 0.6 kcal/mol
  C=CN(C)C(=O)OC   ΔE = -56.7 ± 0.6 kcal/mol, activation energy 34.8 ± 0.6 kcal/mol
  C=C1C(=O)N1C.CO   ΔE = 11.8 ± 0.6 kcal/mol, activation energy 43.9 ± 0.6 kcal/mol

* * *

**O/C(F)=C/P.O=C(S)CCF**
  O=C(F)[C@H](P)[C@@](O)(S)CCF   ΔE = -27.0 ± 0.8 kcal/mol, activation energy 14.0 ± 0.8 kcal/mol
  OC(S)(CCF)O/C(F)=C/P   ΔE = 1.3 ± 0.8 kcal/mol, activation energy 33.5 ± 0.8 kcal/mol
  OC(F)(CP)O/C(S)=C/CF   ΔE = -6.6 ± 0.8 kcal/mol, activation energy 37.5 ± 0.8 kcal/mol
  O[C@H](F)[C@@H](P)OC(=S)CCF   ΔE = -12.0 ± 0.8 kcal/mol, activation energy 44.1 ± 0.8 kcal/mol
  O[C@H](F)[C@@H](P)O/C(S)=C\CF   ΔE = 5.0 ± 0.8 kcal/mol, activation energy 55.4 ± 0.8 kcal/mol
  O=C(CCF)P/C=C(/O)F.S   ΔE = 0.1 ± 0.8 kcal/mol, activation energy 58.1 ± 0.8 kcal/mol
  O/C(F)=C/PS.O=CCCF   ΔE = -4.8 ± 0.8 kcal/mol, activation energy 60.0 ± 0.8 kcal/mol

* * *

**N#CC/C=C/C=C=O**
  N#C/C=C\C1C=C1O   ΔE = 39.7 ± 0.6 kcal/mol, activation energy 72.5 ± 0.6 kcal/mol
  N#CC[C@@H]1[C@@H]2C(=O)[C@H]12   ΔE = 25.4 ± 0.6 kcal/mol, activation energy 72.6 ± 0.6 kcal/mol
  N#C/C=C\C=C/C=O   ΔE = -1.1 ± 0.6 kcal/mol, activation energy 73.7 ± 0.6 kcal/mol
  O=C=CC1C=CC=N1   ΔE = 5.4 ± 0.6 kcal/mol, activation energy 76.2 ± 2.1 kcal/mol
  C=C/C=C\C(=O)C#N   ΔE = 3.6 ± 0.6 kcal/mol, activation energy 79.6 ± 0.8 kcal/mol